Easiest reactions found, calculated (gas phase, electronic energies; reactants and products apart; closed-shell steps only; machine-learned potential)

reaction, barrier, reaction energy (eV)
C/N=C(/CCO)C1(O)CN1>>C=C(NC)C1(O)CN1.C=O,1.52 ± 0.03,+0.84 ± 0.03
C/N=C(/CCO)C1(O)CN1>>C/N=C(/CCO)C(=O)CN,1.78 ± 0.03,-0.76 ± 0.03
C/N=C(/CCO)C1(O)CN1>>C=[NH+][C-](O)/C(CCO)=N\C,2.01 ± 0.09,+0.65 ± 0.03
C/N=C(/CCO)C1(O)CN1>>C/N=C(O)/C(CCO)=N\C,2.97 ± 0.03,-0.77 ± 0.03
C/N=C(/CCO)C1(O)CN1>>C=N/C(CCO)=C1/CN1.O,3.39 ± 0.03,+1.25 ± 0.03
C/N=C(/CCO)C1(O)CN1>>C/N=C(/CCO)C1=CN1.O,3.91 ± 0.03,+2.27 ± 0.03
C/N=C(/CCO)C1(O)CN1>>C/N=C(/C)C1(O)CN1.C=O,4.30 ± 0.03,+0.96 ± 0.03
CC1=CC(F)SC(S)=C1C>>CC(/C=C/F)=C(\C)C(=S)S,1.38 ± 0.03,+0.78 ± 0.03
CC1=CC(F)SC(S)=C1C>>CC1=CC(F)[SH+]C([S-])=C1C,2.01 ± 0.03,+1.69 ± 0.03
CC1=CC(F)SC(S)=C1C>>C[C@@H]1[C@@]2(C)C=C(F)S[C@@]12S,2.49 ± 0.03,+0.75 ± 0.03
CC1=CC(F)SC(S)=C1C>>CC1=C(C)[C@]2(S)S[C@]2(F)C1,3.05 ± 0.03,+0.21 ± 0.03
CCC[C@H](C)[C@@]1(F)C[C@@H]1O>>C=C(O)[C@H](F)[C@@H](C)CCC,3.08 ± 0.03,-0.59 ± 0.03
C=CC/N=N/C.CC1=CCC1>>C=C/C=N/N(C)C1(C)CCC1,1.24 ± 0.04,-1.28 ± 0.03
C=CC/N=N/C.CC1=CCC1>>C=C/C=N/N(C)[C@H]1CC[C@@H]1C,1.33 ± 0.04,-1.30 ± 0.03
C=CC/N=N/C.CC1=CCC1>>C/N=N/C=C\CC1(C)CCC1,1.39 ± 0.04,-1.36 ± 0.03
C=CC/N=N/C.CC1=CCC1>>C/N=N/CCCC1(C)C=CC1,1.55 ± 0.03,-1.03 ± 0.03